Calculated relative energies of isomers, kcal/mol (electronic energies, gas phase; best shapes found; from a machine-learned potential)

CCOC(Br)C#C/C(C)=N/C < CCOC(Br)C(C)=C=C=NC < CCO[C@H](Br)[C@@H]1CC1=C=NC < CCOC(Br)=C=C=C(C)NC < CCOC(Br)/C=C1/C/C1=N\C
0.0, 2.0 ± 0.8, 7.9 ± 0.8, 9.9 ± 0.8, 11.8 ± 0.8

C[C@H]1N[C@H](O)[C@@H](C)S1 < C=CS[C@H](C)[C@H](N)O < C=CS[C@H](N)[C@H](C)O
0.0, 17.1 ± 0.6, 18.2 ± 0.6

C/C=C\C(CN)=N/S < CC/C=C1/CNSN1 < CC/C=C(/CN)N=S
0.0, 2.6 ± 2.1, 14.8 ± 2.1

CC=C=CCC(C)=O < CC#C[C@H]1C[C@@]1(C)O < C=C=C=CC(C)(C)O
0.0, 17.0 ± 0.3, 19.7 ± 0.3

CC(=O)C(C)(Cl)C=S < C[C@]1(Cl)C(=O)C[C@@H]1S < C=C(O)C(C)(Cl)C=S
0.0, 2.9 ± 0.6, 11.0 ± 0.6

CSC(=O)C1COC(=O)C1 < CSC(=O)CC1COC1=O < C=CCC(=O)OC(=O)SC < CSC(=O)O[C@]12C[C@H]1CO2 < CSC(=O)OC1=CC1CO
0.0, 14.7 ± 0.7, 15.6 ± 0.7, 59.3 ± 0.7, 73.6 ± 0.7